Isomers, calculated energies in kcal/mol (gas phase, no zero-point energy; best shapes found; from a machine-learned potential, ±0.2 kcal/mol)

isomer,energy
C=C/C(C)=C/C,0.0
CC1=CCC1C,9.1
C=C=CCCC,17.0